N#CCCCBr with 5 partners: lowest computed barriers found (gas phase, no zero-point energy; relative to separate molecules; products in contact; closed-shell steps only; from a machine-learned potential, ±0.6 kcal/mol)

| partner | products | barrier (kcal/mol) | reaction energy (kcal/mol) |
|---|---|---|---|
| hydroxyborane | OB/N=C/CCCBr | 20.9 | -28.4 |
| hydrazine | N#CCCC[NH2+]N.[Br-] | 25.2 | -13.6 |
| phenol | N=C(CCCBr)C1C=CC=CC1=O | 31.3 | +12.9 |
| hydroxylamine | N=C(CCCBr)ON | 51.3 | -9.9 |
| water | N=C(O)CCCBr | 56.4 | -9.2 |